Calculated barriers (gas phase, electronic energies; relative to separate molecules; machine-learned potential)

# CCC1=C(C)OCC1S
* CCc1ccoc1C.S, barrier 49 ± 1 kcal/mol  (loss of hydrogen sulfide)
* CC[C@]1(C(C)=O)C[C@H]1S, barrier 60 ± 2 kcal/mol  ([1,3] shift of a group)
* CC[C@]12S[C@H]1CO[C@@H]2C, barrier 60 ± 1 kcal/mol
* CC/C(C(C)=O)=C(/C)S, barrier 72 ± 1 kcal/mol
* CC/C(C=S)=C(\C)OC, barrier 79 ± 1 kcal/mol

# C/N=N/S.CC1C=C1OO
* C[C@H]1[C@@H](OO)[C@@H]1N(C)N=S, barrier 22 ± 1 kcal/mol  (addition)
* C=NN(S)[C@]1(OO)C[C@H]1C, barrier 23 ± 1 kcal/mol  (addition)